[R]C=CC#N with ammonia (addition): calculated barriers against R (gas phase, no zero-point energy; relative to separate molecules; closed-shell steps only; lowest routes found; from a machine-learned potential)

R = 4-cyanophenyl: N.N#C/C=C\c1ccc(C#N)cc1 → N#Cc1ccc(CC(N)C#N)cc1

| R | barrier (kcal/mol) | reaction energy (kcal/mol) |
|---|---|---|
| methoxycarbonyl | 42.5 ± 0.6 | -16.6 ± 0.6 |
| trifluoromethyl | 44.7 ± 0.6 | -19.4 ± 0.6 |
| ethynyl | 52.6 ± 0.5 | -12.9 ± 0.5 |
| 4-cyanophenyl | 54.5 ± 0.9 | -13.0 ± 0.9 |
| H | 58.0 ± 0.3 | -16.3 ± 0.3 |
| benzyl | 58.8 ± 0.9 | -13.6 ± 0.8 |
| aminomethyl | 62.1 ± 0.5 | -13.5 ± 0.5 |
| 4-aminophenyl | 62.3 ± 0.8 | -10.8 ± 0.8 |
| isopropyl | 64.1 ± 0.6 | -12.4 ± 0.6 |
| cyclopropyl | 65.1 ± 0.6 | -11.2 ± 0.6 |